Loss of ethylene, calculated reaction energy and barrier (gas phase, no zero-point energy; products apart; closed-shell steps only)

reaction energy, barrier in kcal/mol
CCN=C=C=C=C(C)Cl>>C=C.CC(Cl)=C=CC#N  -6.4 ± 0.6  37.0 ± 0.6
C/C=C/B(N)OCC>>C/C=C/B(N)O.C=C  15.6 ± 0.6  72.1 ± 0.6
C=C(N)C#CN(C)CC>>C=C.C=C(N)C#CNC  22.9 ± 0.6  77.4 ± 0.6
CCC1C=CCCC1>>C1=CCCCC1.C=C  26.7 ± 0.3  63.9 ± 0.3
C=C(NCC)C(O)S>>C=C.CC(=N)C(O)S  16.4 ± 0.6  58.9 ± 0.6
CCN(C)CC(N)F>>C=C.CNCC(N)F  21.6 ± 0.6  70.4 ± 0.6
C=C(/N=C\SCC)C(C)N>>C=C.C=C(NC=S)C(C)N  16.1 ± 0.7  60.8 ± 0.7
CCC(=O)/C(Cl)=C(/C)Cl>>C=C.CC(Cl)C(Cl)=C=O  36.2 ± 0.6  65.6 ± 0.6
CCNC1=C(C)C=CC1(O)Cl>>C=C.C[C@@H]1C=C[C@@](O)(Cl)C1=N  17.2 ± 0.8  53.7 ± 0.8
CCCC#CCCC>>C=C.C=C=CCCC  29.5 ± 0.3  62.0 ± 0.4
CCSC(CC)=C1CC1>>C=C.CCC(=S)C1CC1  10.4 ± 0.7  44.4 ± 0.6
CC[C@@H]1C=CCC[C@H]1N(C)C>>C=C.CN(C)C1C=CCCC1  27.0 ± 0.8  63.0 ± 0.8